Loss of water: 15 computed examples (gas phase, no zero-point energy; closed-shell steps only; from a machine-learned potential, ±0.6 kcal/mol)

(barrier; kcal/mol)
- C[C@@H]1CCC[C@H](O)N1 → CC1CCCC=N1.O: 51
- CC[C@@](C)(O)[C@@H](S)CO → C/C=C(/C)C(S)CO.O: 70
- CC[C@@H](O)[C@H](N)CN → CC/C=C(/N)CN.O: 76
- COC(C)(OC)C(N)(O)F → COC(C)(OC)C(=N)F.O: 65
- C/C(O)=[NH+]/C(C)O → C/C=[NH+]/C(C)=O.O: 18
- N/C=C\C(O)CCl → N=C/C=C\CCl.O: 50
- CC(O)C1(C)COC1 → C=CC1(C)COC1.O: 69
- NC/N=C(/Cl)CO → C=C(Cl)/N=C\N.O: 73
- CN1C[C@@]1(O)C(=O)[C@@H](O)S → CN1CC1(O)C(=O)C=S.O: 37
- C=C[C@@](O)(OC=O)[C@@H](C)CC → C=C/C(OC=O)=C(/C)CC.O: 84
- C[C@@H]1SCCC[C@H]1O → CC1=CCCCS1.O: 75
- CC1=NCOP(N)C1O → CC1=CP(N)OC=N1.O: 70
- C/C=N/[C@@H](C)[C@H](C)NO → C/C=N/C(C)C(C)=N.O: 62
- CC(O)N(C)CF → C=CN(C)CF.O: 58
- OC1CCSSC1 → C1=CSSCC1.O: 73